Calculated reactions, lowest barriers found (gas phase, electronic energies; reactants and products apart; closed-shell steps only)

Reactions of C=C(O)C(S)ON(C)CC
→ C=C(O)C=S.CCN(C)O: barrier 41.1 ± 0.7 kcal/mol; ΔE 9.0 ± 0.7 kcal/mol
→ C/C=N/C.C=C(O)C(O)S: barrier 54.0 ± 0.7 kcal/mol; ΔE -20.1 ± 0.7 kcal/mol
→ CCN(C)OC(S)C(C)=O: barrier 60.4 ± 0.7 kcal/mol; ΔE -10.5 ± 0.7 kcal/mol
→ C=C(O)C(O)S.C=NCC: barrier 60.5 ± 0.7 kcal/mol; ΔE -16.1 ± 0.7 kcal/mol
→ C=C=O.CC[NH+](C)O[CH-]S: barrier 68.2 ± 0.7 kcal/mol; ΔE 75.4 ± 0.7 kcal/mol

* * *

Reactions of C#CC/C=C\S.ClCS[SiH2]Cl
→ SC[C@@H]1C/C1=C/[Si@H](Cl)SCCl: barrier 44.0 ± 0.8 kcal/mol; ΔE -32.6 ± 0.8 kcal/mol
→ C#CCC[C@@H](S)[Si@H](Cl)SCCl: barrier 55.8 ± 0.8 kcal/mol; ΔE -31.8 ± 0.8 kcal/mol

* * *

Reactions of C/C(=C/S)[C@@H](N)[C@H](C)[C@@H](C)N
→ C[C@@H]1[C@@H](C)N[C@@](C)(CS)[C@H]1N: barrier 50.0 ± 0.8 kcal/mol; ΔE -13.4 ± 0.8 kcal/mol
→ C/C(C=S)=C\N.CCC(C)N: barrier 52.0 ± 0.8 kcal/mol; ΔE 7.6 ± 0.8 kcal/mol

* * *

Reactions of CC#C/C=C\C/C=C/C
→ CC1=C=C[C@@H]2C[C@@H]2[C@H]1C: barrier 37.7 ± 0.5 kcal/mol; ΔE 11.7 ± 0.4 kcal/mol

* * *

Reactions of C[C@@H]1C[C@H]2C[C@]1(C=O)O2
→ C=C(C=O)C(C)CC=O: barrier 46.4 ± 2.0 kcal/mol; ΔE -12.9 ± 0.4 kcal/mol
→ C=CCC(C)C(=O)C=O: barrier 51.1 ± 2.0 kcal/mol; ΔE -9.3 ± 0.4 kcal/mol
→ C[C@@H]1C=CC[C@@]1(O)C=O: barrier 66.4 ± 0.4 kcal/mol; ΔE -21.1 ± 0.4 kcal/mol

* * *

Reactions of C=C(S)[C@@H]1C=CC(=O)O[C@H]1Cl
→ O=C1C[C@H]2CC(=S)[C@H]2[C@H](Cl)O1: barrier 45.1 ± 0.8 kcal/mol; ΔE -0.5 ± 0.8 kcal/mol
→ C=C=S.O=C1CC=CC(Cl)O1: barrier 48.1 ± 0.8 kcal/mol; ΔE 26.7 ± 0.8 kcal/mol
→ C=C1S[C@@H]2CC(=O)O[C@@H](Cl)[C@H]12: barrier 53.0 ± 2.1 kcal/mol; ΔE -4.3 ± 0.8 kcal/mol
→ C=C(S)/C=C\C=C=O.O=CCl: barrier 56.6 ± 0.8 kcal/mol; ΔE 37.3 ± 0.8 kcal/mol
→ CC(=S)[C@@H]1C=CC(=O)O[C@H]1Cl: barrier 57.1 ± 0.8 kcal/mol; ΔE -3.0 ± 0.8 kcal/mol
→ C=C(S)/C(=C/C=C=O)C(O)Cl: barrier 70.3 ± 0.8 kcal/mol; ΔE 25.0 ± 0.8 kcal/mol
→ C=C(S)C(/C=C\C=O)C(=O)Cl: barrier 71.8 ± 0.8 kcal/mol; ΔE 14.0 ± 0.8 kcal/mol